Isomers by computed energy, eV (electronic energies, gas phase; best shapes found; from a machine-learned potential)

N#CC(CF)CCl  0.00
N#CC(Cl)CCF  0.07 ± 0.02
F[C@H]1C[C@H](Cl)[C]N1  1.46 ± 0.02

CCC(=O)OCCC=O  0.00
CC[C@@]12OC[C@@H](CO1)O2  0.58 ± 0.02
C[C@]12COC[C@H](CO1)O2  0.72 ± 0.02
C/C=C1\OCC(CO)O1  1.13 ± 0.02
C/C=C1/OCC(CO)O1  1.14 ± 0.02
CC=C1OCC(O)CO1  1.19 ± 0.02

CC1=C(C)C(C)=C(C)C1  0.00
CC1=CC(C)C(C)=C1C  0.07 ± 0.02
C=C1C(C)=C(C)CC1C  0.07 ± 0.02
CC1=C(C)C(C)(C)C=C1  0.14 ± 0.02

C/C=C1/C=C=CC(=O)CC1  0.00
C/C=C(/C#CC=C=O)CC  0.39 ± 0.02
CCC1(C#CC=C=O)CC1  0.79 ± 0.02
CCC1=C=C=CC(=O)C1C  1.32 ± 0.02

C/C(Br)=C\C1=CC=CC1  0.00
CC(Br)=C=C1C=CCC1  0.61 ± 0.03
C=C(Br)C1=C2CCCC21  2.13 ± 0.03

CN1S[C@H]2CN2[C@@H]1N  0.00
CN1NCN=CCS1  0.34 ± 0.03
C/N=N/CNCC=S  0.44 ± 0.02
C=NSC1CN1CN  0.50 ± 0.02
C=NNCN1CC1S  0.92 ± 0.03
CN1NCN2CC2S1  1.06 ± 0.02
C=NN(C)SC1CN1  1.17 ± 0.03
C/N=S1\NCN2CC21  1.22 ± 0.03

C=C(C)C(F)OC(C)=O  0.00
CC(=O)OC/C(C)=C/F  0.18 ± 0.03
C=C1OC[C@H](C)[C@@H](F)O1  0.73 ± 0.03

CCC(C#N)CO  0.00
CC1COCC1=N  0.44 ± 0.02
COCC(C)C#N  0.45 ± 0.02
COCC(C)=C=N  1.61 ± 0.02
COCC1CC1=N  2.19 ± 0.02

CO/C=[S+]\C  0.00
C[O+](C)C=S  1.50 ± 0.02
CO[C][SH+]C  2.37 ± 0.02

C#CCC(C#N)Cc1ccccc1  0.00
N#C[C@H]1C=C=C[C@@H]2CC=CC=C2C1  1.18 ± 0.04
N#C[C@H]1C=C=C[C@@]2(C=CC=CC2)C1  1.87 ± 0.04